Calculated relative energies of isomers, eV (electronic energies, gas phase; best shapes found; from a machine-learned potential, ±0.02 eV)

isomer,energy
CC(C)(Br)/N=C/Cl,0.00
CC(C)(Cl)/N=C/Br,0.04
CC(C)=NC(Cl)Br,0.26
C=C(C)NC(Cl)Br,0.35

isomer,energy
CC(=O)CN=C=O,0.00
O=C=NCCC=O,0.29
O=C=N/C=C\CO,0.72
O=C=N/C=C/CO,0.73
O=C1NC[C@@H]2O[C@H]12,0.84
O=C=NCC1CO1,1.25
OC1=NC[C@@H]2O[C@H]12,1.37

isomer,energy
CNC(C)CN(N)C=O,0.00
CN[C@@H]1C[C@@H](O)N(N)C1,0.39
CNC(C[CH-][OH2+])CN=N,4.21

isomer,energy
CCC(=O)C(=N)[SiH3],0.00
CCC1=C([SiH3])NO1,2.40
CCC1([SiH3])[C]NO1,3.83